Computed reactions, easiest found (electronic energies, gas phase; reactants and products apart; closed-shell steps only)

product, barrier, reaction energy (kJ/mol)

From NCS[C@@]1(Cl)CNN[C@@H](F)O1
F.NCSC1(Cl)CNN=CO1	162 ± 3	25 ± 3  (loss of hydrogen fluoride)
N=C[C@@](Cl)(O[C@@H](N)F)SCN	316 ± 3	-48 ± 3
Cl.NCSC1=CNNC(F)O1	326 ± 3	55 ± 3  (loss of hydrogen chloride)


From CN1C[C@@](O)(S)[C@]1(C)Cl
CN1CC(=S)C1(C)Cl.O	163 ± 3	57 ± 3  (loss of water)
CN1CC(=O)C1(C)Cl.S	213 ± 3	48 ± 3  (loss of hydrogen sulfide)
C=C(Cl)C(O)(S)CNC	299 ± 3	6 ± 3


From C1=C2CCNC12.S=C1[BH2-][SH+]CC1
S=C1[BH2-][S+](C23CCNC2C3)CC1	157 ± 4	-281 ± 4  (addition)


From CSC(C)(Br)CCN
CC(C)(CCN)SBr	249 ± 3	-9 ± 2
C/C(Br)=C/CN.CS	303 ± 9	96 ± 2  (loss of methanethiol)
C=C(Br)CCN.CS	303 ± 9	105 ± 2  (loss of methanethiol)


From CCC(N)(N)/C(C)=C(/N)[SiH3]
CCC(N)(N[SiH3])/C(C)=C/N	200 ± 3	-48 ± 3
C=C.CC(=C(N)N)C(N)[SiH3]	272 ± 3	118 ± 3  (loss of ethylene)
CC.CC(C(N)=[SiH2])=C(N)N	322 ± 3	150 ± 3  (loss of ethane)


From C/C=C(\C)C(O)C(C)C
C/C=C\C.CC(C)C=O	345 ± 2	60 ± 2
C/C=C(\C)C=O.CCC	366 ± 2	35 ± 2